Computed barriers and reaction energies (gas phase, no zero-point energy; reactants and products apart; closed-shell steps only; from a machine-learned potential)

reactant: C/C(=N/[OH:3])N([SiH3])[C:2](C)=[CH2:1]
product: CC1=N[O:3][C:2](C)([CH3:1])N1[SiH3]
bonds: broken O3-H4; formed C1-H4, C2-O3
barrier: 2.18 ± 0.03 eV
reaction energy: -0.83 ± 0.03 eV

reactant: C[C:2](N([SiH3])/[C:3](C)=N\[OH:4])=[CH2:1]
product: C[C:2]1([CH3:1])N([SiH3])[C:3]1(C)N=[O:4]
bonds: broken O4-H5; formed C1-H5, C2-C3
barrier: 2.23 ± 0.03 eV
reaction energy: 1.05 ± 0.03 eV

reactant: C=C(C)N([SiH3])/C([CH3:1])=[N:2]\O
product: C=C(C)N([SiH3])C(=[CH2:1])[NH:2]O
bonds: broken C1-H3; formed N2-H3
barrier: 2.77 ± 0.03 eV
reaction energy: 0.65 ± 0.03 eV

reactant: C/C([N:3]([SiH3])[C:2](C)=[CH2:1])=[N:4]/O
product: C/C(=[N:3]/[SiH3])[NH:4]O.C[C:2]#[CH:1]
bonds: broken C1-H5, C2-N3; formed N4-H5
barrier: 3.36 ± 0.03 eV
reaction energy: 1.75 ± 0.03 eV

reactant: C=[C:1]([CH3:2])[N:3]([SiH3])/C(C)=[N:4]\O
product: C/C(=[N:3]\[SiH3])[NH:4]O.C=[C:1]=[CH2:2]
bonds: broken C1-N3, C2-H5; formed N4-H5
barrier: 3.46 ± 0.03 eV
reaction energy: 1.66 ± 0.03 eV

* * *

reactant: C1CC([S:2][CH3:1])=C(N=[O:3])CO1
product: C1CC(=[S:2])/C(=N\[O:3][CH3:1])CO1
bonds: broken C1-S2; formed C1-O3
barrier: 2.60 ± 0.03 eV
reaction energy: -0.02 ± 0.03 eV

reactant: CSC1=C(N=O)C[O:1][CH2:2][CH2:3]1
product: CS/C(=C(/C[OH:1])N=O)[CH:3]=[CH2:2]
bonds: broken O1-C2, C3-H4; formed O1-H4
barrier: 2.73 ± 0.03 eV
reaction energy: 0.53 ± 0.03 eV

* * *

reactant: CC(/C(Cl)=[CH:2]/O)=[CH:1]\O
product: CC1=C(Cl)[C@@H:2](O)[C@@H:1]1O
bonds: formed C1-C2
barrier: 1.52 ± 0.02 eV
reaction energy: 0.49 ± 0.02 eV

* * *

reactant: C[C@H]1C(=N)CC=C[C@@:1]12N=C[CH2:2]2
product: CC1C(=N)CC=C/[C:1]1=N/C=[CH2:2]
bonds: broken C1-C2
barrier: 1.42 ± 0.03 eV
reaction energy: -0.41 ± 0.03 eV

reactant: C[C@H]1C(=N)CC=C[C@@:1]12N=C[CH2:2]2
product: CC1C(=N)CC=C/[C:1]1=N\C=[CH2:2]
bonds: broken C1-C2
barrier: 1.45 ± 0.03 eV
reaction energy: -0.40 ± 0.03 eV

reactant: C[C@H]1C(=N)CC=C[C@:1]12[CH2:2][CH:3]=[N:4]2
product: CC1C(=N)CC=C[C:1]1=[CH2:2].[CH:3]#[N:4]
bonds: broken C1-N4, C2-C3
barrier: 1.76 ± 0.09 eV
reaction energy: -0.07 ± 0.03 eV

reactant: C[C@H]1C(=N)[CH2:1]C=C[C@:2]12CC=[N:3]2
product: CC1C(=N)[CH:1]=CC=[C:2]1CC=[NH:3]
bonds: broken C1-H4, C2-N3; formed N3-H4
barrier: 2.49 ± 0.04 eV
reaction energy: -0.61 ± 0.03 eV

* * *

reactant: NCNC#[C:3]O.O=CS[CH:1]=[S:2]
product: NCN[C][C@@:3]1(O)[C@H:1](SC=O)[S:2]1
bonds: formed C1-C3, S2-C3
barrier: 0.29 ± 0.03 eV
reaction energy: -1.16 ± 0.03 eV

* * *

reactant: C=[CH:1][C@:2]12C[C@H]1C[C:3]2=C=[CH:4]C
product: C=[C:1]=[C:2]1CC1C[C:3]#C[CH2:4]C
bonds: broken C1-H5, C2-C3; formed C4-H5
barrier: 2.82 ± 0.02 eV
reaction energy: 0.68 ± 0.02 eV

reactant: CC=C=C1C[C@H:4]2[C@:2]1(C=[CH2:1])[CH2:3]2
product: CC=C=C1C[C:4](=[CH2:3])/[C:2]1=C\[CH3:1]
bonds: broken C2-C3, C4-H5; formed C1-H5
barrier: 3.20 ± 0.09 eV
reaction energy: -0.47 ± 0.02 eV

* * *

reactant: CC1=C(S)[C:1]2(CO1)N=C[SiH2:2]2
product: CC1=C(S)/[C:1](=N\C=[SiH2:2])CO1
bonds: broken C1-Si2
barrier: 1.31 ± 0.03 eV
reaction energy: 0.66 ± 0.03 eV

reactant: SC1=C([CH3:1])OC[C:2]12N=C[SiH2:3]2
product: SC1=[C:2](/N=C\[SiH3:3])COC1=[CH2:1]
bonds: broken C1-H4, C2-Si3; formed Si3-H4
barrier: 2.43 ± 0.03 eV
reaction energy: 0.17 ± 0.03 eV

* * *

reactant: CCC(S)C[NH:1][CH2:2][NH2:3]
product: CCC(S)C[N:1]=[CH2:2].[NH3:3]
bonds: broken N1-H4, C2-N3; formed N3-H4
barrier: 2.50 ± 0.02 eV
reaction energy: 0.53 ± 0.02 eV

reactant: CCC(S)C[NH:1][CH2:2][NH2:3]
product: CCC(S)C[NH2:1].[CH2:2]=[NH:3]
bonds: broken N1-C2, N3-H4; formed N1-H4
barrier: 2.55 ± 0.02 eV
reaction energy: 0.81 ± 0.02 eV

reactant: CC[CH:1]([SH:2])[CH2:3]NCN
product: CC[CH:1]=[S:2].NCN[CH3:3]
bonds: broken C1-C3, S2-H4; formed C3-H4
barrier: 3.11 ± 0.02 eV
reaction energy: 1.04 ± 0.02 eV

reactant: CC[CH:1]([SH:2])[CH2:3]NCN
product: CC/[CH:1]=[CH:3]/NCN.[SH2:2]
bonds: broken C1-S2, C3-H4; formed S2-H4
barrier: 3.14 ± 0.02 eV
reaction energy: 0.76 ± 0.03 eV

reactant: C[CH2:1][CH:2](CNCN)[SH:3]
product: C[CH3:1].NCNC[CH:2]=[S:3]
bonds: broken C1-C2, S3-H4; formed C1-H4
barrier: 3.43 ± 0.02 eV
reaction energy: 1.04 ± 0.02 eV

* * *

reactant: S[C:2]1(C=[NH:1])C[CH2:3]1
product: S[C:2]1=C[NH:1][CH2:3]C1
bonds: broken C2-C3; formed N1-C3
barrier: 2.43 ± 0.09 eV
reaction energy: -0.60 ± 0.02 eV

reactant: N=C[C:1]1([SH:2])C[CH2:3]1
product: N=C[C:1](C[CH3:3])=[S:2]
bonds: broken C1-C3, S2-H4; formed C3-H4
barrier: 2.59 ± 0.02 eV
reaction energy: -0.44 ± 0.02 eV

reactant: N=[CH:1][C:2]1(S)C[CH2:3]1
product: N=[C:1]=[C:2](S)C[CH3:3]
bonds: broken C1-H4, C2-C3; formed C3-H4
barrier: 2.71 ± 0.02 eV
reaction energy: 0.05 ± 0.02 eV

reactant: C1C[C:3]1([CH:2]=[NH:1])[SH:4]
product: C1C[C:3]12[NH:1][CH:2]2[SH:4]
bonds: broken C3-S4; formed N1-C3, C2-S4
barrier: 3.69 ± 0.09 eV
reaction energy: 1.17 ± 0.02 eV

reactant: S[C:3]1([CH:2]=[NH:1])CC1
product: S[CH:3]1CC1.[N:1]#[CH:2]
bonds: broken N1-H4, C2-C3; formed C3-H4
barrier: 4.36 ± 0.02 eV
reaction energy: 0.54 ± 0.02 eV

* * *

reactant: C[CH2:1][S:2][S:3]C(C(N)=O)=[S:4]
product: C[CH:1]=[S:2].NC(=O)C(=[S:3])[SH:4]
bonds: broken C1-H5, S2-S3; formed S4-H5
barrier: 2.02 ± 0.03 eV
reaction energy: 1.13 ± 0.03 eV

reactant: CCSSC(=S)C([NH2:1])=[O:2]
product: CCSSC(=S)C(=[NH:1])[OH:2]
bonds: broken N1-H3; formed O2-H3
barrier: 2.15 ± 0.03 eV
reaction energy: 0.61 ± 0.03 eV

reactant: CCSS[C:1](=[S:2])[C:3](=O)[NH2:4]
product: CCSS[C:1][SH:2].O=[C:3]=[NH:4]
bonds: broken C1-C3, N4-H5; formed S2-H5
barrier: 2.40 ± 0.03 eV
reaction energy: 2.10 ± 0.03 eV

reactant: CCSS[C:1](C(=O)[NH2:3])=[S:2]
product: CCSS[C:1]1([SH:2])C(=O)[NH:3]1
bonds: broken N3-H4; formed C1-N3, S2-H4
barrier: 2.45 ± 0.03 eV
reaction energy: 1.92 ± 0.03 eV

* * *

reactant: C=NN1C(=O)O[NH:1]1.CSC(=O)[C:2]#[N:3]
product: C=NN1C(=O)O[N:1]1[C:2](C(=O)SC)=[NH:3]
bonds: broken N1-H4; formed N1-C2, H4-N3
barrier: 2.24 ± 0.04 eV
reaction energy: -0.48 ± 0.04 eV

* * *

reactant: CO[C@]1(F)[CH2:1][C@:2]1(C)[SH:3]
product: COC(F)([CH3:1])[C:2](C)=[S:3]
bonds: broken C1-C2, S3-H4; formed C1-H4
barrier: 2.39 ± 0.09 eV
reaction energy: -0.71 ± 0.02 eV

reactant: CO[C@]1(F)[CH2:1][C@@:2]1(S)[CH3:3]
product: COC(F)([CH3:1])[C:2](S)=[CH2:3]
bonds: broken C1-C2, C3-H4; formed C1-H4
barrier: 2.82 ± 0.09 eV
reaction energy: -0.63 ± 0.02 eV

reactant: CO[C@]1(F)C[C@:1]1([CH3:2])[SH:3]
product: COC1(F)C[C:1]1=[CH2:2].[SH2:3]
bonds: broken C1-S3, C2-H4; formed S3-H4
barrier: 3.65 ± 0.09 eV
reaction energy: 1.46 ± 0.02 eV

reactant: CO[C@]1(F)[CH2:1][C@:2]1(C)[SH:3]
product: COC1(F)[CH:1]=[C:2]1C.[SH2:3]
bonds: broken C1-H4, C2-S3; formed S3-H4
barrier: 3.66 ± 0.02 eV
reaction energy: 1.51 ± 0.02 eV